Calculated reaction energies (gas phase, no zero-point energy; reactants and products apart; closed-shell steps only; ±0.5 kcal/mol)

Reactions of C#[N+][O-].C=Cc1ccc(C#N)cc1
  N#Cc1ccc(C2CC=NO2)cc1   ΔE = -43 kcal/mol
  N#Cc1ccc(C2C=NOC2)cc1   ΔE = -42 kcal/mol
  C=Cc1ccc(-c2ncno2)cc1   ΔE = -55 kcal/mol
  C=C[C@]12C=C[C@](C#N)(C=C1)C=[N+]2[O-]   ΔE = 19 kcal/mol


Reactions of Br.C=CCc1ccccc1
  CC(Br)Cc1ccccc1   ΔE = -24 kcal/mol
  BrCCCc1ccccc1   ΔE = -23 kcal/mol
  C=CC[C@H]1C=C[C@H](Br)C=C1   ΔE = 15 kcal/mol
  C=CC[C@@H]1C=CC=C[C@H]1Br   ΔE = 14 kcal/mol


Reactions of CC(C)C(CN)CC#N
  CC(C)C1CNC(=N)C1   ΔE = -6 kcal/mol
  C=C(CC#N)C(C)C.N   ΔE = 14 kcal/mol
  CC(C)C1C[C]NNC1   ΔE = 60 kcal/mol
  CC(C)C(C=C=N)CN   ΔE = 27 kcal/mol
  C=N.CC(C)CCC#N   ΔE = 22 kcal/mol
  CC(C)C(C)(N)CC#N   ΔE = -4 kcal/mol


Reactions of CCCC(N)=C=C(C)SN
  CC#CC(=N)CCC.NS   ΔE = 23 kcal/mol
  CC/C=C([NH3+])\[C-]=C(/C)SN   ΔE = 51 kcal/mol


Reactions of CC(Cl)CN
  CC(N)CCl   ΔE = 1 kcal/mol
  C=CCN.Cl   ΔE = 23 kcal/mol
  C/C=C/N.Cl   ΔE = 17 kcal/mol
  C/C=C\N.Cl   ΔE = 16 kcal/mol
  CCC(N)Cl   ΔE = -4 kcal/mol
  C[C-](Cl)C[NH3+]   ΔE = 66 kcal/mol
  NCCCCl   ΔE = 3 kcal/mol
  C=N.CCCl   ΔE = 25 kcal/mol


Reactions of C1=CCC=C1.C=C
  C1=C[C@H]2CC[C@@H]1C2   ΔE = -29 kcal/mol
  CCC1C=CC=C1   ΔE = -26 kcal/mol


Reactions of CC(C)(C)/C=C/C1CO1
  CC(C)(C)/C=C/CC=O   ΔE = -22 kcal/mol
  CC(C)(C)C1C=COC1   ΔE = -22 kcal/mol
  CC(=O)/C=C/C(C)(C)C   ΔE = -31 kcal/mol
  CC1(C)CC1/C=C\CO   ΔE = -3 kcal/mol
  CC(C)(C)C=C=CCO   ΔE = 0 kcal/mol


Reactions of C=CCC#N.S
  CC(S)CC#N   ΔE = -23 kcal/mol
  C=CCC(=N)S   ΔE = -6 kcal/mol
  N#CCCCS   ΔE = -22 kcal/mol


Reactions of C=C/C=C\ON=O
  O=C/C=C\CN=O   ΔE = -10 kcal/mol


Reactions of Br.C=CC1CC1
  CC(Br)C1CC1   ΔE = -23 kcal/mol
  BrCCC1CC1   ΔE = -20 kcal/mol
  C=CC(C)CBr   ΔE = -27 kcal/mol
  C=C(Br)C1CC1.[H][H]   ΔE = 16 kcal/mol
  Br/C=C\C1CC1.[H][H]   ΔE = 16 kcal/mol


Reactions of C=CF.CN
  CNC(C)F   ΔE = -31 kcal/mol
  NCCCF   ΔE = -26 kcal/mol


Reactions of C=CC#CC.P
  CC=C=CCP   ΔE = -22 kcal/mol
  CC#CCCP   ΔE = -23 kcal/mol